Loss of ethanol: 5 computed examples (gas phase, electronic energies; closed-shell steps only)

barrier in kcal/mol
CC(O)([OH2+])CCO → CC(O)=[OH+].CCO: 70.4 ± 0.3
C[C@@H]1CCC[C@]1(C)CCO → CC1=CCCC1C.CCO: 108.2 ± 0.4
CCO[C@@](C)(CS)C[C@@H](C)N → C/C(=C\S)CC(C)N.CCO: 62.9 ± 0.8
CCOC(F)CC → C/C=C\F.CCO: 81.4 ± 0.5
CCO[C@@](O)(C(N)N)[C@@H](C)N → CC(N)C(=O)C(N)N.CCO: 48.6 ± 0.8